Loss of acetaldehyde, calculated barrier and reaction energy (gas phase, electronic energies; products apart; closed-shell steps only; ±0.6 kcal/mol)

barrier, reaction energy in kcal/mol
- C=C1CS[C@@H]1[C@@H](C)O → CC1=CSC1.CC=O: 47.0, 15.6
- C=C=C(NP)OCC → CC#CNP.CC=O: 51.0, 10.0
- CC1(C#CF)OCCO1 → CC(=O)C#CF.CC=O: 82.3, 4.9
- CC1ON=C1CBr → CC=O.N=C=CBr: 70.7, -7.3
- CCOCSC(C)(C)C → CC=O.CSC(C)(C)C: 75.0, 2.5
- CCPC(C)(CN)C(C)=O → CC=O.CCP/C(C)=C/N: 67.7, 22.7